Calculated reaction energies (electronic energies, gas phase; reactants and products apart; closed-shell steps only; ±0.7 kcal/mol)

Clc1cc[nH]c1.FCC1(S)CC1
→ FCC1(SC2CNC=C2Cl)CC1: ΔE 1 kcal/mol
→ FCC1(SC2CC(Cl)=CN2)CC1: ΔE 0 kcal/mol
→ FCC1(SC2(Cl)C=CNC2)CC1: ΔE 1 kcal/mol
→ F[C@@H]([C@H]1NCC=C1Cl)C1(S)CC1: ΔE 1 kcal/mol
→ FC[C@@]1(S)C[C@@H]1[C@@H]1NCC=C1Cl: ΔE 1 kcal/mol
→ FC[C@@]1(S)C[C@@H]1[C@@H]1C=C(Cl)CN1: ΔE 2 kcal/mol
→ FC[C@@]1(S)C[C@H]1[C@H]1NCC=C1Cl: ΔE 1 kcal/mol

---

C/C=C(\O)C(N)(N)F
→ C/C=C(\O)C(=N)N.F: ΔE 4 kcal/mol
→ CCC(=O)C(N)(N)F: ΔE -8 kcal/mol
→ C=C/C(O)=C(\N)F.N: ΔE 28 kcal/mol

---

CC(C(N)=O)P1CN1
→ [CH2-]/[NH+]=P/C(C)C(N)=O: ΔE 14 kcal/mol
→ [CH2-]/[NH+]=P\C(C)C(N)=O: ΔE 16 kcal/mol
→ CC(C(=N)O)P1CN1: ΔE 14 kcal/mol
→ C/C(=P/CN)C(N)=O: ΔE 7 kcal/mol
→ C/C(=C(/N)O)P1CN1: ΔE 21 kcal/mol

---

C=C=NC(N)N.CC(C=O)SCl
→ C=C(N=C(N)N)OCC(C)SCl: ΔE -37 kcal/mol

---

C[C@H]1O[C@H](C)O1
→ CC=O.CC=O: ΔE -1 kcal/mol

---

C/C=C1\C(=C\Cl)COC1O
→ C=CC1=C(CCl)COC1O: ΔE -2 kcal/mol
→ C/C=C(C=O)\C(=C\Cl)CO: ΔE 3 kcal/mol
→ CC[C@@]12O[C@@H]1OC/C2=C\Cl: ΔE 12 kcal/mol
→ C=C(CCl)/C(=C\C)C(=O)O: ΔE -19 kcal/mol
→ C=CC(=C=CCl)C(O)OC: ΔE 35 kcal/mol

---

C[C@@H](S)[C@H](O)N(S)N=C=CN
→ C[C@H]1S/C(=C/N)NN(S)[C@H]1O: ΔE -27 kcal/mol
→ C[C@H]1S[C@H](N)C=NN(S)[C@H]1O: ΔE -24 kcal/mol

---

CC(Cl)=C=O.COC(=S)ON
→ C=C(Cl)C(=O)C(S)(OC)ON: ΔE -6 kcal/mol
→ CC(Cl)(C=O)COC(=S)ON: ΔE -31 kcal/mol